Loss of isocyanic acid, calculated (gas phase, no zero-point energy; products apart; closed-shell steps only; machine-learned potential, ±0.7 kcal/mol)

barrier, reaction energy in kcal/mol
CSC(O)(N=C=C=O)C(N)=O | CS/C(O)=N/C=C=O.N=C=O | 52 | -12
C=CC(CC(C)=O)N=C=O | C=C=CCC(C)=O.N=C=O | 82 | 29
C=CC(C)N=C=O | C=CC=C.N=C=O | 63 | 16
C=CC(N=C=O)OC(F)(F)F | C=C[C]OC(F)(F)F.N=C=O | 68 | 61
C=CC(CCO)N=C=O | C=C/C=C/CO.N=C=O | 66 | 14
C=CC(N=C=O)N(C)C | C=C=CN(C)C.N=C=O | 38 | 29
C#CCC(C=C)N=C=O | C#C/C=C/C=C.N=C=O | 67 | 11
C=CC(CC#N)N=C=O | C=C/C=C/C#N.N=C=O | 66 | 11
C=CC(N=C=O)NC(C)=O | C=C/C=N/C(C)=O.N=C=O | 65 | 19
C=CC(N=C=O)NC(C)=O | C=C/C=N\C(C)=O.N=C=O | 44 | 20
CCC(C)(CN=N)C(=N)O | CCC(C)CN=N.N=C=O | 89 | 3
C=CC(S)N=C=O | C=CC=S.N=C=O | 52 | 11